Easiest reactions found, calculated (gas phase, no zero-point energy; products apart)

reaction, barrier, reaction energy (kJ/mol)
C=C(Cl)P1NCOCC1C>>C/C=C/OCN/P=C(\C)Cl  224 ± 3  76 ± 3
C=C(Cl)P1NCOCC1C>>C=CCOCN/P=C(/C)Cl  252 ± 3  76 ± 3
C=C(Cl)P1NCOCC1C>>C#CP1NCOCC1C.Cl  276 ± 3  107 ± 3
C=C(Cl)P1NCOCC1C>>C=NP(C(=C)Cl)C(C)CO  277 ± 3  62 ± 3
C=C(Cl)P1NCOCC1C>>C=CCOCNPC(=C)Cl  278 ± 9  106 ± 3
C=C(Cl)P1NCOCC1C>>C=CCl.CC1COCN=P1  359 ± 3  122 ± 3
C=C(Cl)P1NCOCC1C>>C[C@@H]1CO[C@@H]2NP1[C@@]2(C)Cl  430 ± 3  -5 ± 3
CC(S)(C=O)OC#N>>C=C(S)C=O.N=C=O  98 ± 2  -60 ± 2
CC(S)(C=O)OC#N>>CC(=S)C=O.N=C=O  113 ± 2  -59 ± 2
CC(S)(C=O)OC#N>>C[C@@]1(OC#N)S[C@@H]1O  150 ± 2  17 ± 2
CC(S)(C=O)OC#N>>CC(S)=C=O.N=C=O  186 ± 2  -43 ± 2